Computed activation energies (gas phase, electronic energies; closed-shell steps only)

# CC[C@@H](ON[C@H](C)F)SC

| product | barrier (kcal/mol) | kind |
|---|---|---|
| C/C=C/SC.CC(F)NO | 64.0 ± 0.7 |  |
| C/C=C/ONC(C)F.CS | 71.6 ± 0.7 | loss of methanethiol |
| CC[C@@H](O[C@@H](F)NC)SC | 87.2 ± 0.7 |  |

# CC1(C#N)N=CSN1O

| product | barrier (kcal/mol) | kind |
|---|---|---|
| C#N.C/C(C#N)=[N+](\O)[S-] | 33.4 ± 0.6 | retro-[3+2] cycloaddition |
| C/C(C#N)=N\[CH-]/[S+]=N/O | 41.9 ± 0.6 | ring opening |
| CC(=C=N)/N=C\SN=O | 45.2 ± 0.7 |  |
| CC(C#N)(N=O)NC=S | 47.6 ± 0.6 |  |
| CC(C#N)(N=O)/N=C\S | 60.6 ± 2.1 |  |
| CC1(O)N=CSN1C#N | 71.1 ± 0.7 |  |